Calculated relative energies of isomers, kcal/mol (electronic energies, gas phase; best shapes found; machine-learned potential, ±0.8 kcal/mol)

isomer,energy
C/C(O)=C\C#N,0.0
CC(=O)C=C=N,15.1
C=C(O)C=C=N,29.1
C=C(O)C1C=N1,48.1

---

isomer,energy
C=C=NC(C(C)=S)[Si](C)(C)Cl,0.0
C=C1SC(C)=NC1(Cl)[SiH](C)C,8.1
C=C=N[C@]1(Cl)[C@@H](C)S[Si]1(C)C,14.0
C=C=NC(Cl)(C(C)=S)[SiH](C)C,42.6
C=C=NC(Cl)(C(=C)S)[SiH](C)C,45.1